Calculated reactions, lowest barriers found (gas phase, electronic energies; relative to separate molecules; products apart, ions in contact; closed-shell steps only; machine-learned potential)

**CC(BN)OC(C)(O)O**
* CC(=O)O.CC(O)BN, barrier 35 ± 1 kcal/mol, ΔE +2 ± 1 kcal/mol  (loss of acetic acid)
* CC(=O)OC(C)BN.O, barrier 38 ± 1 kcal/mol, ΔE -5 ± 1 kcal/mol  (loss of water)
* CCOC(C)(O)OBN, barrier 56 ± 1 kcal/mol, ΔE -27 ± 1 kcal/mol
* C=CBN.CC(O)(O)O, barrier 66 ± 1 kcal/mol, ΔE +13 ± 1 kcal/mol
* C.CC(BN)OC(=O)O, barrier 78 ± 1 kcal/mol, ΔE -10 ± 1 kcal/mol  (loss of methane)

**CC1(S)CC1=O.NC/C(O)=C\S**
* C[C@@]1(S[C@@](O)(CN)CS)CC1=O, barrier 28 ± 1 kcal/mol, ΔE -23 ± 1 kcal/mol  (addition)

**C/C=C(\SC)SC=S**
* CC=C=S.CSC=S, barrier 38 ± 1 kcal/mol, ΔE +21 ± 1 kcal/mol
* C=C[C@@]1(SC)S[C@H]1S, barrier 47 ± 1 kcal/mol, ΔE +6 ± 1 kcal/mol
* CC#CSC.S=CS, barrier 54 ± 1 kcal/mol, ΔE +36 ± 1 kcal/mol
* C.C=CC(=S)SC=S, barrier 68 ± 1 kcal/mol, ΔE +14 ± 1 kcal/mol  (loss of methane)
* C/C=C1\SCC(S)S1, barrier 68 ± 1 kcal/mol, ΔE -15 ± 1 kcal/mol
* C[C@@H]1SC(=S)[C@H](C)S1, barrier 70 ± 1 kcal/mol, ΔE -24 ± 1 kcal/mol

**C=CONC=O.CC1=CC(=S)N1**
* CC1=NC(=S)[C@@H]1[C@@H](C)ONC=O, barrier 30 ± 1 kcal/mol, ΔE -36 ± 1 kcal/mol  (addition)
* CC1=NC(=S)C1CCONC=O, barrier 32 ± 1 kcal/mol, ΔE -33 ± 1 kcal/mol  (addition)
* C=C1NC(=S)[C@@H]1[C@@H](C)ONC=O, barrier 39 ± 1 kcal/mol, ΔE -41 ± 1 kcal/mol  (addition)
* C=CONCOC1C(=S)N=C1C, barrier 54 ± 1 kcal/mol, ΔE -1 ± 1 kcal/mol  (addition)

**CC1(F)OCC=NC1=O**
* C=CN=C=O.CC(=O)F, barrier 48 ± 1 kcal/mol, ΔE -4 ± 1 kcal/mol  (retro-[4+2] cycloaddition)
* C=C1OCC=NC1=O.F, barrier 56 ± 1 kcal/mol, ΔE +21 ± 1 kcal/mol  (loss of hydrogen fluoride)
* C[C@@]1(F)OC[C@H]1N=C=O, barrier 66 ± 2 kcal/mol, ΔE +2 ± 1 kcal/mol  ([1,3] shift of a group)
* C[C@@]1(F)OC[C@@H]1N=C=O, barrier 69 ± 2 kcal/mol, ΔE +1 ± 1 kcal/mol  ([1,3] shift of a group)
* CC1(F)OC=CN=C1O, barrier 77 ± 1 kcal/mol, ΔE -3 ± 1 kcal/mol  ([1,5] hydrogen shift)
* O[C@@]12C[C@]1(F)OCC=N2, barrier 79 ± 1 kcal/mol, ΔE +34 ± 1 kcal/mol
* CC(=O)C(=O)/N=C\CF, barrier 82 ± 1 kcal/mol, ΔE +8 ± 1 kcal/mol
* CC1(F)N=CCO1.[C-]#[O+], barrier 89 ± 2 kcal/mol, ΔE 0 ± 1 kcal/mol  (loss of carbon monoxide)
* O=C1N[C@@H]2CO[C@@]1(F)C2, barrier 101 ± 1 kcal/mol, ΔE -7 ± 1 kcal/mol

**Cl[C@]12C=C[C@H](C1)C2**
* ClC1=C[C@@H]2C[C@@H]2C1, barrier 37 ± 2 kcal/mol, ΔE -17 ± 1 kcal/mol  ([1,3] shift of a group)

**CC(C)(C)[NH+]1CC1[SiH3]**
* C.CC(C)=[N+]1CC1[SiH3], barrier 82 ± 1 kcal/mol, ΔE +18 ± 1 kcal/mol  (loss of methane)
* C=[NH+]C([SiH3])C(C)(C)C, barrier 83 ± 2 kcal/mol, ΔE -1 ± 1 kcal/mol

**BC1(/C(CC)=N/N)CN=C1C#N**
* BN1CC(/C(CC)=N/N)=C1C#N, barrier 22 ± 1 kcal/mol, ΔE -36 ± 1 kcal/mol  ([1,3] shift of a group)

**C=C[C@@H]1OCC[C@]1(N)[C@H](C)S**
* C/C=C/[C@](N)(CC=O)[C@H](C)S, barrier 77 ± 1 kcal/mol, ΔE -1 ± 1 kcal/mol
* C/C=C\[C@](N)(CC=O)[C@H](C)S, barrier 77 ± 2 kcal/mol, ΔE +2 ± 1 kcal/mol
* C=C[C@@H]1OCC[C@H]1N.CC=S, barrier 79 ± 1 kcal/mol, ΔE +25 ± 1 kcal/mol
* C=C=C[C@](N)(CCO)[C@H](C)S, barrier 83 ± 1 kcal/mol, ΔE +23 ± 1 kcal/mol
* C=C[C@H](O)[C@](N)(C=C)[C@H](C)S, barrier 88 ± 1 kcal/mol, ΔE +11 ± 1 kcal/mol
* N[C@]12CCO[C@H]1CCC[C@@H]2S, barrier 100 ± 1 kcal/mol, ΔE -23 ± 1 kcal/mol
* C=CC1OCCC1=N.CCS, barrier 102 ± 1 kcal/mol, ΔE +20 ± 1 kcal/mol

**C=C1OOC1=C=C=O.SC1C=NCO1**
* O=C=C1C2=C(C[C@@H]3[C@@H](S)OCN13)OO2, barrier 30 ± 1 kcal/mol, ΔE -10 ± 1 kcal/mol  ([4+2] cycloaddition)
* C=C1OO[C@@]1(C=C=O)S[C@@H]1C=NCO1, barrier 36 ± 2 kcal/mol, ΔE -26 ± 1 kcal/mol  (addition)

**C=C/C(CCC)=[O+]/[B-](F)(F)F**
* C=CC(F)(CCC)OB(F)F, barrier 32 ± 1 kcal/mol, ΔE +12 ± 1 kcal/mol  ([1,3] shift of a group)

**CSC(=C=S)OC(S)C=O**
* CSC(=O)C=S.O=CC=S, barrier 26 ± 2 kcal/mol, ΔE -8 ± 1 kcal/mol
* C=S.O=CC(S)OC#CS, barrier 56 ± 1 kcal/mol, ΔE +46 ± 1 kcal/mol